Computed reactions, easiest found (electronic energies, gas phase; reactants and products apart)

# CP/C=C(\O)C(C)C

| product | barrier (kJ/mol) | reaction energy (kJ/mol) |
|---|---|---|
| C/P=C\C(=O)C(C)C.[H][H] | 203 ± 2 | 120 ± 2 |
| CPCC(=O)C(C)C | 219 ± 9 | -32 ± 2 |
| C.CC(C)C(=O)C=P | 224 ± 2 | 75 ± 2 |
| C/P=C/C(O)C(C)C | 302 ± 3 | 37 ± 2 |
| CCC.CPC=C=O | 379 ± 2 | 76 ± 2 |

# BrC1=NOCN1.ClC1=NCO[C]1

| product | barrier (kJ/mol) | reaction energy (kJ/mol) |
|---|---|---|
| ClC1=NCOC1N1CON=C1Br | 14 ± 4 | -253 ± 4 |
| ClC1=NCO[C@@H]1[C@H]1NC(Br)=NO1 | 39 ± 4 | -275 ± 4 |

# CCNCOCSCC

| product | barrier (kJ/mol) | reaction energy (kJ/mol) |
|---|---|---|
| C=NCC.CCSCO | 209 ± 3 | 60 ± 3 |
| CCNC.CCSC=O | 255 ± 3 | 4 ± 3 |
| CC=S.CCNCOC | 293 ± 3 | 95 ± 3 |
| C=S.CCNCOCC | 327 ± 3 | 108 ± 3 |
| CC=N.CCSCOC | 361 ± 3 | 69 ± 3 |
| C.C=NCOCSCC | 384 ± 9 | 77 ± 3 |